Isomers by computed energy, kJ/mol (gas phase, no zero-point energy; best shapes found; from a machine-learned potential, ±3 kJ/mol)

C=C1CCCC(=C)C1CF < C=C1CCC[C@H]2C[C@@H](F)[C@@H]12 < C/C1=C\C(F)C/C=C/CC1 < F[C@H]1CC2=C[C@@H](CCC2)C1 < C#C[C@H]1[C@@H](CCC)C[C@H]1F < C/C1=C\C(F)/C=C/CCC1
0, 13, 102, 118, 146, 192